Lowest calculated barriers found (electronic energies, gas phase; reactants and products apart; closed-shell steps only)

CCC(=C=S)C1NCCO1
- C1=NCCO1.CCC#CS: Ea = 123 ± 3 kJ/mol, reaction energy 94 ± 3 kJ/mol
- CC/C(C=S)=C/NCC=O: Ea = 188 ± 3 kJ/mol, reaction energy -53 ± 3 kJ/mol
- CCC(=C=S)/C=N/CCO: Ea = 280 ± 3 kJ/mol, reaction energy 0 ± 3 kJ/mol
- C=CNC(O)C(=C=S)CC: Ea = 350 ± 3 kJ/mol, reaction energy 17 ± 3 kJ/mol

CC#CC(=O)C(O)CO
- CC#CC(O)(C=O)CO: Ea = 183 ± 2 kJ/mol, reaction energy 18 ± 2 kJ/mol
- CC=C=C=O.O=CCO: Ea = 210 ± 2 kJ/mol, reaction energy 98 ± 2 kJ/mol
- CC=C=C=O.O/C=C/O: Ea = 253 ± 2 kJ/mol, reaction energy 148 ± 2 kJ/mol
- C=C=C=C(O)C(O)CO: Ea = 265 ± 2 kJ/mol, reaction energy 80 ± 2 kJ/mol
- C/C=C1/OCC(O)C1=O: Ea = 266 ± 2 kJ/mol, reaction energy -85 ± 2 kJ/mol
- C=C(O)C(=O)C#CC.O: Ea = 273 ± 2 kJ/mol, reaction energy 25 ± 2 kJ/mol
- CC#C/C(O)=C(\O)CO: Ea = 305 ± 2 kJ/mol, reaction energy 41 ± 2 kJ/mol
- CC1=CC(=O)C(CO)O1: Ea = 341 ± 2 kJ/mol, reaction energy -143 ± 2 kJ/mol
- CC1=CC(=O)C(O)CO1: Ea = 349 ± 2 kJ/mol, reaction energy -144 ± 2 kJ/mol
- CC#CC=O.O=CCO: Ea = 440 ± 2 kJ/mol, reaction energy 96 ± 2 kJ/mol

C/C=C(/O)CCC(C)C
- CCC(=O)CCC(C)C: Ea = 242 ± 2 kJ/mol, reaction energy -51 ± 2 kJ/mol
- C=C(C)C.C=C(O)CC: Ea = 252 ± 2 kJ/mol, reaction energy 84 ± 2 kJ/mol
- CC#CCCC(C)C.O: Ea = 345 ± 2 kJ/mol, reaction energy 105 ± 2 kJ/mol
- CC=C=CCC(C)C.O: Ea = 350 ± 2 kJ/mol, reaction energy 113 ± 2 kJ/mol
- CC=C=O.CCC(C)C: Ea = 382 ± 2 kJ/mol, reaction energy 73 ± 2 kJ/mol
- CCC1(O)CCC1(C)C: Ea = 412 ± 2 kJ/mol, reaction energy 13 ± 2 kJ/mol
- C/C=C1\CCC(C)C1.O: Ea = 422 ± 2 kJ/mol, reaction energy -3 ± 2 kJ/mol

CC(=N)N(O)[C@]1(C)C[C@@H](C)O1
- C=C(C)N(O)C(C)=N.CC=O: Ea = 239 ± 3 kJ/mol, reaction energy 57 ± 3 kJ/mol
- C=CC.CC(=N)N(O)C(C)=O: Ea = 267 ± 3 kJ/mol, reaction energy -2 ± 3 kJ/mol

N=N/C(Br)=C/O.O=C1SC1(O)Cl
- N=N/C(Br)=C/OC(=O)C(O)(S)Cl: Ea = 85 ± 4 kJ/mol, reaction energy -120 ± 4 kJ/mol

C=C(C)N(C)P1NS1.N=C=CC1C=C1
- C=C(CC(C=N)C1C=C1)N(C)P1NS1: Ea = 213 ± 4 kJ/mol, reaction energy -110 ± 4 kJ/mol